Calculated reactions (gas phase, electronic energies; relative to separate molecules; closed-shell steps only)

# CCN=C=COC(C)C
* C=C.CC(C)OCC#N, activation energy 38.2 ± 0.7 kcal/mol  (loss of ethylene)
* C=CC.CC/N=C/C=O, activation energy 47.3 ± 0.6 kcal/mol  (loss of propene)
* C=CC.CCN=C=CO, activation energy 67.7 ± 0.7 kcal/mol  (loss of propene)
* CCNC1=COC(C)C1, activation energy 81.5 ± 0.6 kcal/mol

# C=C(C)C#CS.CC1=C(N=S)N1
* CC(C)=C=C(S)S/N=C1N=C/1C, activation energy 0.0 ± 2.2 kcal/mol  (addition)

# C=C=C(/N=C(\S)NC)C(N)O
* C=C/C(=N\C(=S)NC)C(N)O, activation energy 12.6 ± 0.8 kcal/mol  ([1,5] hydrogen shift)
* C=C=C(/N=C(\[S-])[NH2+]C)C(N)O, activation energy 33.5 ± 0.8 kcal/mol  ([1,3] hydrogen shift)
* C=C=C(N=C=NC)C(N)O.S, activation energy 55.3 ± 0.8 kcal/mol  (loss of hydrogen sulfide)

# O=C(O)C(CF)CCO
* OC1(O)OCCC1CF, activation energy 42.8 ± 0.7 kcal/mol
* O.O=C1OCCC1CF, activation energy 49.1 ± 0.6 kcal/mol  (loss of water)
* C=C(CCO)C(=O)O.F, activation energy 62.5 ± 0.6 kcal/mol  (loss of hydrogen fluoride)
* C=CC(CF)C(=O)O.O, activation energy 74.7 ± 0.6 kcal/mol  (loss of water)
* O=C=O.OCCCCF, activation energy 75.8 ± 0.6 kcal/mol  (loss of carbon dioxide)
* O.O=C=C(CF)CCO, activation energy 78.6 ± 0.6 kcal/mol  (loss of water)
* C=O.CC(CF)C(=O)O, activation energy 97.0 ± 0.6 kcal/mol  (loss of formaldehyde)
* C[C@H](O)[C@@H](CF)C(=O)O, activation energy 105.7 ± 0.6 kcal/mol

# CCN(C)CNN
* CC[NH+](C)C[N-]N, activation energy 56.3 ± 0.5 kcal/mol  ([1,3] hydrogen shift)
* CCN(C)C=N.N, activation energy 75.1 ± 0.5 kcal/mol  (loss of ammonia)
* C.CN1CNNC1, activation energy 91.4 ± 0.5 kcal/mol  (loss of methane)

# C[BH2-]O/C(C)=[NH+]\OC(F)(F)F
* CBOC(C)NOC(F)(F)F, activation energy 18.5 ± 0.8 kcal/mol  ([1,3] hydrogen shift)
* CBOC(C)=N.OC(F)(F)F, activation energy 50.0 ± 0.8 kcal/mol
* C[BH2-]O/C(=[NH+]\C)OC(F)(F)F, activation energy 77.4 ± 0.8 kcal/mol
* BC.C.O=C=NOC(F)(F)F, activation energy 89.5 ± 0.8 kcal/mol

# C=C/C(CC(F)(F)F)=[O+]\C(C)(C)C
* C#C.CC(C)(C)/[O+]=C/CC(F)(F)F, activation energy 76.4 ± 0.9 kcal/mol  (loss of acetylene)

# CS/C(=C\N)C(C)=O
* CSC1=C(C)OC1N, activation energy 34.6 ± 0.6 kcal/mol  (ring closure (ring of 4))
* C=C(O)/C(=C/N)SC, activation energy 65.0 ± 0.6 kcal/mol  ([1,3] hydrogen shift)
* C.CC(=O)C(=S)C=N, activation energy 66.6 ± 0.6 kcal/mol  (loss of methane)
* CSC(C=N)C(C)=O, activation energy 69.2 ± 0.6 kcal/mol
* CS/C(C=N)=C(/C)O, activation energy 81.9 ± 0.6 kcal/mol  ([1,5] hydrogen shift)

# O=C=CSC(=O)NC=O
* O=C=CSC(=O)/N=C/O, activation energy 45.9 ± 0.6 kcal/mol  ([1,3] hydrogen shift)
* O=C=CS/C(O)=N\C=O, activation energy 46.7 ± 0.6 kcal/mol  ([1,3] hydrogen shift)
* O=C=CS.O=C=NC=O, activation energy 57.3 ± 0.6 kcal/mol
* O=C=NC=O.O=CC=S, activation energy 70.2 ± 0.7 kcal/mol

# F[C@]12C[C@H]1[C@@]2(Cl)Br
* FC1(Cl)CC=C1Br, activation energy 31.4 ± 0.5 kcal/mol

# CCCBC1(F)CCC1=O
* C=C.CCCBC(F)=C=O, activation energy 42.1 ± 0.7 kcal/mol  (retro-[2+2] cycloaddition)
* C=C(F)BCCC.C=C=O, activation energy 49.1 ± 0.7 kcal/mol  (retro-[2+2] cycloaddition)
* CCCB/C(F)=C\CC=O, activation energy 61.6 ± 0.7 kcal/mol

# CNN/C=N\O.NC(=S)CCl
* CNN/C=N\OC(N)(S)CCl, activation energy 33.9 ± 0.8 kcal/mol  (addition)
* CNN[C@H](N=O)[C@](N)(S)CCl, activation energy 44.8 ± 0.8 kcal/mol  (addition)
* CNNCN(O)S/C(N)=C/Cl, activation energy 57.9 ± 0.8 kcal/mol  (addition)